Lowest calculated barriers found (electronic energies, gas phase; products apart; closed-shell steps only; machine-learned potential, ±0.03 eV)

From CC(=O)CON(C)CO

| product | barrier (eV) | reaction energy (eV) |
|---|---|---|
| CC(=O)C=O.CNCO | 2.05 | -0.78 |
| C=NCO.CC(=O)CO | 2.31 | -0.69 |
| C/N=C/O.CC(=O)CO | 2.44 | -1.30 |
| C/C(O)=C\ON(C)CO | 3.09 | 0.53 |
| C=O.CNOCC(C)=O | 3.62 | 0.96 |
| C.CN(CO)OC=C=O | 3.79 | 1.54 |